Loss of hydrogen bromide, calculated barrier and reaction energy (gas phase, electronic energies; products apart; closed-shell steps only; machine-learned potential, ±0.6 kcal/mol)

(barrier, reaction energy; kcal/mol)
CC[C@@H](O)[C@](C)(O)Br | Br.CCC(O)C(C)=O | 24.0 | +12.0
C[C@@H]1SNCS[C@]1(O)Br | Br.CC1SNCSC1=O | 25.9 | +6.3
CC[C@@H](O)[C@](C)(O)Br | Br.C=C(O)C(O)CC | 28.1 | +24.9
BrC1COC(Br)(Br)N1 | Br.BrC1(Br)N=CCO1 | 28.9 | +15.8
OC1(Br)CO1 | Br.O=C1CO1 | 29.2 | +6.6
CN(C)C(Br)C1CC1 | Br.CN(C)C=C1CC1 | 30.6 | +34.7
N=C(Br)C1=CCCC1 | Br.N#CC1=CCCC1 | 35.2 | +6.7
O=C(F)C1(Br)C=CCCO1 | Br.O=C(F)C1=CC=CCO1 | 35.5 | +15.9
CN=C=NC#CC(C)Br | Br.C=CC#CN=C=NC | 46.1 | +18.7
CSC/C=C1\[C@@H](N)C[C@]1([SiH3])Br | Br.CS/C=C/C1=C([SiH3])CC1N | 47.4 | +16.1
CCC(Br)CCBC[SiH3] | Br.CC/C=C/CBC[SiH3] | 52.4 | +22.4
C=CC(CC)C(=C)Br | Br.C#CC(C=C)CC | 64.9 | +32.4